Calculated reaction energies (electronic energies, gas phase; products apart; closed-shell steps only; machine-learned potential)

CC1=NO[C@H](C)S[C@@H]1C
* C/C=C(\C)N=O.CC=S, ΔE 41.2 ± 0.7 kcal/mol  (retro-[4+2] cycloaddition)
* C=CS[C@H](C)[C@@H](C)N=O, ΔE 28.5 ± 0.6 kcal/mol
* C=C1NO[C@H](C)S[C@@H]1C, ΔE 9.7 ± 0.6 kcal/mol  ([1,3] hydrogen shift)
* CCS/C(C)=C(/C)N=O, ΔE 19.5 ± 0.6 kcal/mol
C=C(S)C1(N)COCS1
* C=C(S)C(=N)COCS, ΔE 8.8 ± 0.7 kcal/mol
* CC(=S)C1(N)COCS1, ΔE -5.0 ± 0.6 kcal/mol  ([1,3] hydrogen shift)
* N[C@]1([C@@H]2CS2)COCS1, ΔE -4.4 ± 0.6 kcal/mol
* C=C(S)C1([NH3+])[CH-]OCS1, ΔE 64.5 ± 0.6 kcal/mol  ([1,3] hydrogen shift)
* C=C(S)C(=N)SCOC, ΔE 9.5 ± 0.6 kcal/mol
CCB1NCCC(=O)C1C
* C/C=C1/CCNB(CC)O1, ΔE -15.3 ± 0.7 kcal/mol  ([1,3] shift of a group)
* C=CC(=O)CCNBCC, ΔE 29.8 ± 0.7 kcal/mol
* CCB(CC)NCC=C=O, ΔE 29.4 ± 0.7 kcal/mol
* C=C.CCB1NC(=O)C1C, ΔE 37.6 ± 0.7 kcal/mol  (loss of ethylene)
* C=NB(CC)C(C)C(C)=O, ΔE 27.2 ± 0.7 kcal/mol
CC1SSC1=C=O
* CC1SC(=O)C1=S, ΔE -21.5 ± 0.5 kcal/mol  ([1,3] shift of a group)
* CC([S-])C(=S)C#[O+], ΔE 23.5 ± 2.1 kcal/mol  (ring opening)
* CC1C(=C=O)S1=S, ΔE 14.5 ± 0.5 kcal/mol  ([1,2] shift of a group)